Calculated reactions (gas phase, no zero-point energy; relative to separate molecules; closed-shell steps only)

Reactant: C/C(N)=C(/C(=O)O)N(C)C
Product: CC(=N)C(=C=O)N(C)C.O
Barrier: 1.72 ± 0.03 eV

Reactant: C/C(N)=C(/C(=O)O)N(C)C
Product: CC(=N)C(C(=O)O)N(C)C
Barrier: 2.81 ± 0.03 eV

* * *

Reactant: C=C(Cl)[C@H](CO)[C@](O)([SiH3])S
Product: C/C(Cl)=C/CO.OC([SiH3])=S
Barrier: 1.51 ± 0.03 eV

Reactant: C=C(Cl)[C@H](CO)[C@](O)([SiH3])S
Product: C=C(Cl)C(CO)C([SiH3])=S.O
Barrier: 1.70 ± 0.03 eV

Reactant: C=C(Cl)[C@H](CO)[C@](O)([SiH3])S
Product: C/C(Cl)=C\C(O)([SiH3])S.C=O
Barrier: 1.78 ± 0.03 eV

Reactant: C=C(Cl)[C@H](CO)[C@](O)([SiH3])S
Product: C/C(Cl)=C\CO.O=C([SiH3])S
Barrier: 1.95 ± 0.03 eV

Reactant: C=C(Cl)[C@H](CO)[C@](O)([SiH3])S
Product: C=C(Cl)C(CO)C(=O)[SiH3].S
Barrier: 1.96 ± 0.03 eV

* * *

Reactant: CC(O)CCC1=CCC1
Product: C=CC(=C)CCC(C)O
Barrier: 1.62 ± 0.02 eV

Reactant: CC(O)CCC1=CCC1
Product: CC1CCC2(CCC2)O1
Barrier: 2.34 ± 0.02 eV

Reactant: CC(O)CCC1=CCC1
Product: C=CCCC1=CCC1.O
Barrier: 3.04 ± 0.02 eV

Reactant: CC(O)CCC1=CCC1
Product: C/C=C/CC1=CCC1.O
Barrier: 3.07 ± 0.02 eV

Reactant: CC(O)CCC1=CCC1
Product: CC=O.CCC1=CCC1
Barrier: 3.91 ± 0.02 eV

* * *

Reactant: CC=C=C(CC)CN
Product: C=N.CCC#CCC
Barrier: 2.21 ± 0.02 eV

Reactant: CC=C=C(CC)CN
Product: C=N.CC=C=CCC
Barrier: 4.33 ± 0.03 eV

* * *

Reactant: BC1C(O)=C1CS
Product: OC1=C2CSBC12.[H][H]
Barrier: 0.92 ± 0.02 eV

Reactant: BC1C(O)=C1CS
Product: O=C=C1C[BH2-][SH+]C1
Barrier: 2.22 ± 0.02 eV

Reactant: BC1C(O)=C1CS
Product: BCC(=C=O)CS
Barrier: 2.28 ± 0.02 eV

* * *

Reactant: O=C1C=CCN1F
Product: O=C=CC/C=N/F
Barrier: 2.22 ± 0.02 eV

Reactant: O=C1C=CCN1F
Product: F.O=C1C=CC=N1
Barrier: 2.38 ± 0.02 eV

Reactant: O=C1C=CCN1F
Product: O=C1[C@H]2[C@H](F)CN12
Barrier: 3.03 ± 0.09 eV

Reactant: O=C1C=CCN1F
Product: O=C(F)N1C=CC1
Barrier: 3.28 ± 0.02 eV

Reactant: O=C1C=CCN1F
Product: OC1=C=CCN1F
Barrier: 3.50 ± 0.02 eV

Reactant: O=C1C=CCN1F
Product: O=C1C=CN1CF
Barrier: 3.83 ± 0.02 eV

Reactant: O=C1C=CCN1F
Product: Oc1cccn1F
Barrier: 4.20 ± 0.02 eV

* * *

Reactant: C#CN(C=C)C(=O)C(C)O
Product: C=CN1C(=C)OC(C)C1=O
Barrier: 2.42 ± 0.03 eV

Reactant: C#CN(C=C)C(=O)C(C)O
Product: C#CN1C(=O)[C@H](C)O[C@H]1C
Barrier: 2.67 ± 0.03 eV

Reactant: C#CN(C=C)C(=O)C(C)O
Product: C=CN1[C]COC(C)C1=O
Barrier: 2.71 ± 0.03 eV

Reactant: C#CN(C=C)C(=O)C(C)O
Product: C#CN(C=C)/C(O)=C(/C)O
Barrier: 3.26 ± 0.03 eV

Reactant: C#CN(C=C)C(=O)C(C)O
Product: C=CN1C(=C)CC(O)C1=O
Barrier: 3.48 ± 0.03 eV

* * *

Reactant: C1CC[SiH2]C1.OC1(F)CBC1
Product: FC1(O[SiH]2CCCC2)CBC1.[H][H]
Barrier: 1.75 ± 0.03 eV

Reactant: C1CC[SiH2]C1.OC1(F)CBC1
Product: CCCC[SiH2]OC1(F)CBC1
Barrier: 1.87 ± 0.03 eV

* * *

Reactant: C=C(C)N(C)/C=C(/C)F
Product: C=C(C)N(C)[C]C(C)F
Barrier: 2.71 ± 0.03 eV

Reactant: C=C(C)N(C)/C=C(/C)F
Product: C#CC.C/N=C\C(C)F
Barrier: 3.37 ± 0.03 eV

* * *

Reactant: CNNC(C)=S
Product: CN/N=C(\C)S
Barrier: 1.60 ± 0.02 eV

Reactant: CNNC(C)=S
Product: C=N.CC(=N)S
Barrier: 2.12 ± 0.02 eV

Reactant: CNNC(C)=S
Product: C=C(S)NNC
Barrier: 2.72 ± 0.02 eV

* * *

Reactant: C=C1S[C]C(C)=C1N
Product: CC1=[C-][S+]=C(C)C1=N
Barrier: 2.41 ± 0.03 eV

Reactant: C=C1S[C]C(C)=C1N
Product: CC1=C(N)[C@]23C[C@@]12S3
Barrier: 2.48 ± 0.03 eV

Reactant: C=C1S[C]C(C)=C1N
Product: C=C(C=N)SC#CC
Barrier: 3.30 ± 0.09 eV

Reactant: C=C1S[C]C(C)=C1N
Product: C=C1S[C]C(C)C1=N
Barrier: 3.35 ± 0.02 eV

Reactant: C=C1S[C]C(C)=C1N
Product: C=C=S.CC1=C=C1N
Barrier: 4.67 ± 0.03 eV

* * *

Reactant: O=C/C=C1\CN1.Oc1ccco1
Product: O=C1OC=C[C@H]1[C@@H](O)/C=C1\CN1
Barrier: 0.43 ± 0.04 eV

Reactant: O=C/C=C1\CN1.Oc1ccco1
Product: O=C[C@H](C1=NC1)[C@@H]1C=CO[C@H]1O
Barrier: 1.68 ± 0.04 eV